Reactions found by calculation (electronic energies, gas phase; reactants and products apart; machine-learned potential, ±3 kJ/mol)

C1SC1C[OH:1].C[P:3](C)(C)=[CH2:2]>>C[P:3](C)(C)([O:1]CC1CS1)[CH3:2]
broken O1–H4; formed O1–P3, H4–C2
ΔE -88 kJ/mol; barrier 0 kJ/mol

C[P:4](C)(C)=[CH2:3].OC[CH:2]1C[S:1]1>>C[P:4]1(C)(C)[S:1]C[CH:2](CO)[CH2:3]1
broken S1–C2; formed S1–P4, C2–C3
ΔE -164 kJ/mol; barrier 145 kJ/mol

C[P:4](C)(C)=[CH2:3].OCC1[CH2:1][S:2]1>>C[P:4]1(C)(C)[S:2]C(CO)[CH2:1][CH2:3]1
broken C1–S2; formed C1–C3, S2–P4
ΔE -168 kJ/mol; barrier 145 kJ/mol


C[Si](C)(C)C1[CH2:1][S:2]1.O[NH2:3]>>C[Si](C)(C)C([CH2:1][NH:3]O)[SH:2]
broken C1–S2, N3–H4; formed C1–N3, S2–H4
ΔE -70 kJ/mol; barrier 167 kJ/mol

C[Si:1](C)(C1CS1)[CH3:2].N[OH:3]>>C[Si:1](C)(C1CS1)[O:3]N.[CH4:2]
broken Si1–C2, O3–H4; formed Si1–O3, C2–H4
ΔE -105 kJ/mol; barrier 208 kJ/mol